Easiest reactions found, calculated (gas phase, electronic energies; products apart; closed-shell steps only)

**N#CC(=O)[C@]12C[C@](S)(C1)S2**
* N#CC(=O)C1([S-])CC(=[SH+])C1, barrier 121 ± 9 kJ/mol   ΔE 84 ± 3 kJ/mol  (ring opening)
* C=C(CC(=S)S)C(=O)C#N, barrier 166 ± 9 kJ/mol   ΔE -130 ± 3 kJ/mol
* CC1(C(=O)C#N)CC(=S)S1, barrier 264 ± 3 kJ/mol   ΔE -151 ± 3 kJ/mol

**CC[C@@H]1C[C@H]1COC**
* C=C(CC)CCOC, barrier 292 ± 8 kJ/mol   ΔE -24 ± 1 kJ/mol
* CC/C=C(/C)COC, barrier 308 ± 9 kJ/mol   ΔE -27 ± 1 kJ/mol
* CCCC/C=C/OC, barrier 311 ± 8 kJ/mol   ΔE -34 ± 1 kJ/mol
* C=C(CCC)COC, barrier 316 ± 9 kJ/mol   ΔE -24 ± 1 kJ/mol
* CCC(C)/C=C/OC, barrier 331 ± 8 kJ/mol   ΔE -35 ± 1 kJ/mol
* C=O.CC[C@@H]1C[C@H]1C, barrier 348 ± 1 kJ/mol   ΔE 38 ± 1 kJ/mol  (loss of formaldehyde)

**CCC(N)Cc1ccc(N)cc1**
* CCC(N)CC1=CCC(=N)C=C1, barrier 348 ± 4 kJ/mol   ΔE 116 ± 4 kJ/mol  (hydrogen shift)

**CC1=C2CCC(C2)OC1**
* C=C(C)C(=C)CCC=O, barrier 136 ± 2 kJ/mol   ΔE -67 ± 2 kJ/mol
* C/C(CO)=C1/C=CCC1, barrier 276 ± 9 kJ/mol   ΔE -97 ± 2 kJ/mol
* CC(CO)=C1CC=CC1, barrier 276 ± 2 kJ/mol   ΔE -81 ± 2 kJ/mol
* C[C@@H]1CO[C@@H]2C[C@]13C[C@@H]23, barrier 310 ± 9 kJ/mol   ΔE 102 ± 2 kJ/mol

**NC(Cl)CC(F)F**
* Cl.N=CCC(F)F, barrier 117 ± 2 kJ/mol   ΔE 79 ± 2 kJ/mol  (loss of hydrogen chloride)
* Cl.N/C=C/C(F)F, barrier 147 ± 2 kJ/mol   ΔE 80 ± 2 kJ/mol  (loss of hydrogen chloride)
* F.NC(Cl)/C=C\F, barrier 297 ± 2 kJ/mol   ΔE 105 ± 2 kJ/mol  (loss of hydrogen fluoride)
* F.NC(Cl)/C=C/F, barrier 311 ± 2 kJ/mol   ΔE 101 ± 2 kJ/mol  (loss of hydrogen fluoride)
* NC(CCl)C(F)F, barrier 316 ± 2 kJ/mol   ΔE 20 ± 2 kJ/mol

**O=C1CBC(CCl)=C1F**
* C=C=C(F)C(=O)CBCl, barrier 159 ± 3 kJ/mol   ΔE 48 ± 3 kJ/mol
* OC1=CBC(CCl)=C1F, barrier 311 ± 3 kJ/mol   ΔE 66 ± 3 kJ/mol  ([1,3] hydrogen shift)
* O=C=CB/C(=C/F)CCl, barrier 366 ± 3 kJ/mol   ΔE 20 ± 3 kJ/mol
* OC1=C(F)C(CCl)=BC1, barrier 392 ± 3 kJ/mol   ΔE 224 ± 3 kJ/mol  ([1,5] hydrogen shift)
* OC1=C(F)/C(=C/Cl)BC1, barrier 397 ± 3 kJ/mol   ΔE 48 ± 3 kJ/mol  ([1,5] hydrogen shift)